Computed activation energies (electronic energies, gas phase; relative to separate molecules; closed-shell steps only)

From CCC(=O)/C(N)=C/S

| product | barrier (kcal/mol) | kind |
|---|---|---|
| CC[C@@]1(O)C(=N)[C@@H]1S | 49.6 ± 0.6 |  |
| C=C.N/C(C=O)=C\S | 92.0 ± 0.6 | loss of ethylene |

---

From C=CCC(=O)CCC

| product | barrier (kcal/mol) | kind |
|---|---|---|
| C=C/C=C(/O)CCC | 64.7 ± 0.3 | [1,3] hydrogen shift |
| CC[C@@H]1C(=O)C[C@H]1C | 65.3 ± 2.0 |  |
| C=C/C=C(\O)CCC | 66.9 ± 0.3 | [1,3] hydrogen shift |
| C=CC.CCC=C=O | 87.1 ± 0.3 | loss of propene |

---

From CP[C@@H]1CC[C@H](F)N1N

| product | barrier (kcal/mol) | kind |
|---|---|---|
| CP[C-]1CCC(F)N1[NH3+] | 67.4 ± 0.7 | [1,3] hydrogen shift |
| CPC1CC[C-](F)N1[NH3+] | 73.0 ± 0.6 | [1,3] hydrogen shift |

---

From N=NC1(CC=O)CC1=S

| product | barrier (kcal/mol) | kind |
|---|---|---|
| N#N.O=CCC1=C(S)C1 | 13.6 ± 0.7 | loss of nitrogen |
| C=C1SNN=C1CC=O | 30.6 ± 0.7 | [3,3] sigmatropic shift |
| CC(=C=S)CC=O.N#N | 36.3 ± 0.8 | loss of nitrogen |
| S=C1CC2=NNC(C2)O1 | 38.9 ± 0.6 |  |
| [NH-]N/C(=C\C#[S+])CC=O | 50.5 ± 0.7 |  |

---

From C=[O+]CP(C)C

| product | barrier (kcal/mol) | kind |
|---|---|---|
| C=O.[CH2+]P(C)C | 4.1 ± 0.4 | dissociation |
| [CH2+]P(C)COC | 42.3 ± 0.4 | [1,5] hydrogen shift |
| CP1CC=[O+]C1.[H][H] | 49.0 ± 0.4 | loss of hydrogen |

---

From C=C(F)C(=C)Br.[BH2-]1C2CCS[NH+]12

| product | barrier (kcal/mol) | kind |
|---|---|---|
| C/C(Br)=C(/F)C[BH-]1C2CCS[NH+]12 | 41.0 ± 0.9 | addition |
| C/C(Br)=C(\F)CBC1CCSN1 | 47.1 ± 0.8 |  |
| C/C(Br)=C(\F)C[BH-]1C2CCS[NH+]12 | 59.5 ± 0.9 | addition |
| C/C(F)=C(\Br)C[BH-]1C2CCS[NH+]12 | 59.7 ± 0.9 | addition |
| C=C(F)C(Br)C[N+]12[BH2-]C1CCS2 | 70.9 ± 0.8 | addition |

---

From C=C(N)C(C)F.COC(F)=C=O

| product | barrier (kcal/mol) | kind |
|---|---|---|
| CO[C@@]1(F)C[C@](N)([C@H](C)F)C1=O | 38.8 ± 2.2 | [2+2] cycloaddition |

---

From C/C=N/C(F)NC

| product | barrier (kcal/mol) | kind |
|---|---|---|
| C/C=N/C=N/C.F | 33.3 ± 0.5 | loss of hydrogen fluoride |
| C/C=N/C=N\C.F | 34.4 ± 0.5 | loss of hydrogen fluoride |
| C=N.CC/N=C\F | 46.2 ± 0.5 |  |
| C=CNC(F)NC | 72.2 ± 0.5 | [1,3] hydrogen shift |
| C/C=N/C=N.CF | 90.8 ± 0.5 | loss of fluoromethane |